Computed reactions, easiest found (gas phase, electronic energies; reactants and products apart; closed-shell steps only; from a machine-learned potential, ±0.6 kcal/mol)

Reactions of C=C(C)NC=N.NCC(=O)NO
- C=C(C)NC(N)N(O)C(=O)CN: Ea = 24 kcal/mol, energy change -10 kcal/mol  (addition)
- C/C(CC(O)(CN)NO)=N\C=N: Ea = 27 kcal/mol, energy change 0 kcal/mol  (addition)
- C/C(CC(O)(CN)NO)=N/C=N: Ea = 41 kcal/mol, energy change -5 kcal/mol  (addition)
- C=C(C)NC(N)NCC(=O)NO: Ea = 45 kcal/mol, energy change -9 kcal/mol  (addition)
- C=C(COC(CN)NO)NC=N: Ea = 63 kcal/mol, energy change 12 kcal/mol  (addition)

Reactions of C#[N+][O-].O=C1C=C(c2ccccc2)C(=O)O1
- O=C1OC(=O)[C@]2(c3ccccc3)C=NO[C@H]12: Ea = 13 kcal/mol, energy change -33 kcal/mol  ([3+2] cycloaddition)
- O=C1/C=C(/c2ccccc2)C(=O)O/C=N\O1: Ea = 40 kcal/mol, energy change -10 kcal/mol
- C#N.O=c1cc(-c2ccccc2)c(=O)oo1: Ea = 73 kcal/mol, energy change 16 kcal/mol

Reactions of C=CNP(OC)C(C)O
- C=C/N=P/C(C)O.CO: Ea = 58 kcal/mol, energy change 43 kcal/mol  (loss of methanol)
- C/C=N/P(OC)C(C)O: Ea = 69 kcal/mol, energy change 1 kcal/mol  ([1,3] hydrogen shift)
- C=CN/P=C(/C)O.CO: Ea = 70 kcal/mol, energy change 34 kcal/mol  (loss of methanol)
- C=CNPOC.CC=O: Ea = 78 kcal/mol, energy change 21 kcal/mol  (loss of acetaldehyde)
- COP1NCCOC1C: Ea = 82 kcal/mol, energy change -3 kcal/mol

Reactions of C=C1COC(O)(P)O1
- CC(=O)COC(=O)P: Ea = 38 kcal/mol, energy change -20 kcal/mol
- C=C(CO)OC(=O)P: Ea = 41 kcal/mol, energy change -4 kcal/mol
- C=C(O)COC(=O)P: Ea = 44 kcal/mol, energy change -9 kcal/mol
- C=C(O)COC(O)=P: Ea = 45 kcal/mol, energy change 8 kcal/mol
- CC(=O)COC(O)=P: Ea = 46 kcal/mol, energy change -2 kcal/mol
- O=C(O)P.O=C1CC1: Ea = 49 kcal/mol, energy change 19 kcal/mol
- C=C1COC(=O)O1.P: Ea = 52 kcal/mol, energy change -5 kcal/mol